Computed reactions, easiest found (gas phase, no zero-point energy; relative to separate molecules)

Reactions of C=C/C=C/OC.NC(=O)c1ccccc1
* CO[C@@H]1C=CC[C@@]2(C(N)=O)C=CC=C[C@@H]12, barrier 40.1 ± 1.1 kcal/mol; energy change -3.0 ± 1.1 kcal/mol
Reactions of N#C[C@@]12O[C@@H]1C(=S)S2
* N#Cc1occ([S-])[s+]1, barrier 27.5 ± 2.1 kcal/mol; energy change -13.4 ± 0.7 kcal/mol
* N#CC(=O)C1SC1=S, barrier 28.8 ± 2.1 kcal/mol; energy change -20.6 ± 0.6 kcal/mol
* N#CC(=S)C1OC1=S, barrier 37.6 ± 0.6 kcal/mol; energy change -1.8 ± 0.6 kcal/mol